Computed reactions, easiest found (gas phase, electronic energies; products apart; closed-shell steps only; machine-learned potential)

Reactions of C/C=N\C1=C=NCN1

| product | barrier (eV) | reaction energy (eV) | kind |
|---|---|---|---|
| C=C/N=C1\C=NCN1 | 0.43 ± 0.02 | -2.25 ± 0.02 | [1,5] hydrogen shift |

---

Reactions of CC(C)[C@H]1CC[C@H](N)C1=O

| product | barrier (eV) | reaction energy (eV) | kind |
|---|---|---|---|
| CC(C)=CCCC(N)C=O | 3.02 ± 0.03 | 0.91 ± 0.03 |  |
| C=C(N)C(=O)C(C)C(C)C | 3.98 ± 0.09 | 0.39 ± 0.03 |  |
| CCC(C(=O)C=N)C(C)C | 4.53 ± 0.03 | 0.68 ± 0.03 |  |
| CC(C)[C@H]1C[C@H](N)CC1=O | 4.89 ± 0.03 | -0.06 ± 0.03 |  |

---

Reactions of COCC(C#[O+])S(C)(=O)=O

| product | barrier (eV) | reaction energy (eV) | kind |
|---|---|---|---|
| C=[O+]CC(C=O)S(C)(=O)=O | 1.27 ± 0.03 | 0.32 ± 0.03 | [1,5] hydrogen shift |

---

Reactions of ON1CCC12CS2

| product | barrier (eV) | reaction energy (eV) | kind |
|---|---|---|---|
| [O-][N+]1=C(CS)CC1 | 0.48 ± 0.02 | -0.19 ± 0.02 |  |
| ON1CC=C1CS | 1.93 ± 0.02 | 0.34 ± 0.02 |  |
| ON1CC/C1=C\S | 1.99 ± 0.02 | 0.07 ± 0.02 |  |
| ON1CCC1C=S | 2.05 ± 0.02 | 0.12 ± 0.02 |  |
| OSCC1=NCC1 | 2.33 ± 0.09 | -1.09 ± 0.02 |  |
| C1=NC2(C1)CS2.O | 2.77 ± 0.02 | -0.78 ± 0.02 | loss of water |
| CCC1(N=O)CS1 | 4.09 ± 0.02 | -0.20 ± 0.02 |  |